Calculated reactions, lowest barriers found (electronic energies, gas phase; products apart; closed-shell steps only; from a machine-learned potential)

Cc1ccc(CC=O)cc1

| product | barrier (kJ/mol) | reaction energy (kJ/mol) | kind |
|---|---|---|---|
| Cc1ccc(/C=C/O)cc1 | 276 ± 2 | 24 ± 2 | [1,3] hydrogen shift |

CC(N)=O

| product | barrier (kJ/mol) | reaction energy (kJ/mol) | kind |
|---|---|---|---|
| CC(=N)O | 189 ± 1 | 44 ± 1 | [1,3] hydrogen shift |
| C=C(N)O | 281 ± 1 | 99 ± 1 | [1,3] hydrogen shift |
| C=C=O.N | 322 ± 1 | 155 ± 1 | loss of ammonia |
| C.N=C=O | 358 ± 1 | 56 ± 1 | loss of methane |
| NC1CO1 | 434 ± 8 | 177 ± 1 |  |

CC(=O)B(O)O

| product | barrier (kJ/mol) | reaction energy (kJ/mol) | kind |
|---|---|---|---|
| CC1(O)OB1O | 177 ± 2 | 150 ± 2 |  |
| C=C(O)B(O)O | 284 ± 2 | 25 ± 2 | [1,3] hydrogen shift |
| C=C=O.OBO | 294 ± 2 | 139 ± 2 | loss of ketene |
| CC=O.O=BO | 331 ± 2 | 111 ± 2 | loss of acetaldehyde |

N#CCC=O

| product | barrier (kJ/mol) | reaction energy (kJ/mol) | kind |
|---|---|---|---|
| C=C=N.[C-]#[O+] | 226 ± 2 | 94 ± 1 | loss of carbon monoxide |
| N#C/C=C/O | 264 ± 2 | 12 ± 1 | [1,3] hydrogen shift |
| C=C=NC=O | 271 ± 2 | 93 ± 2 | [1,3] shift of a group |
| N#C/C=C\O | 279 ± 2 | 2 ± 1 | [1,3] hydrogen shift |
| CC#N.[C-]#[O+] | 317 ± 1 | -23 ± 1 | loss of carbon monoxide |
| O=CC1C=N1 | 337 ± 9 | 165 ± 1 |  |
| N=C=CC=O | 343 ± 1 | 73 ± 2 |  |
| C=COC#N | 370 ± 2 | 106 ± 2 | [1,3] shift of a group |
| CC(=O)C#N | 398 ± 9 | -4 ± 1 |  |

O=CCC(=O)F

| product | barrier (kJ/mol) | reaction energy (kJ/mol) | kind |
|---|---|---|---|
| C=C=O.O=CF | 229 ± 2 | 103 ± 2 | loss of ketene |
| C=C(F)OC=O | 232 ± 2 | 71 ± 2 | [1,3] shift of a group |
| F.O=C=CC=O | 241 ± 2 | 93 ± 2 | loss of hydrogen fluoride |
| O=C(F)/C=C/O | 253 ± 2 | 4 ± 2 | [1,3] hydrogen shift |
| O=C(F)/C=C\O | 259 ± 2 | -21 ± 2 | [1,3] hydrogen shift |
| C=COC(=O)F | 267 ± 2 | 26 ± 2 | [1,3] shift of a group |
| O=C/C=C(\O)F | 292 ± 2 | 21 ± 2 | [1,3] hydrogen shift |
| O=C/C=C(/O)F | 298 ± 2 | 68 ± 2 | [1,3] hydrogen shift |

O=C(COC(F)(F)F)C1CO1

| product | barrier (kJ/mol) | reaction energy (kJ/mol) | kind |
|---|---|---|---|
| O=CCC(=O)COC(F)(F)F | 241 ± 9 | -100 ± 3 |  |
| CC(=O)C(=O)COC(F)(F)F | 258 ± 9 | -109 ± 3 |  |
| C=COC(=O)COC(F)(F)F | 267 ± 9 | -94 ± 3 |  |
| O/C(COC(F)(F)F)=C1\CO1 | 309 ± 3 | 83 ± 3 | [1,3] hydrogen shift |
| O=C/C=C(\O)COC(F)(F)F | 312 ± 9 | -118 ± 3 |  |

Nc1ccc(C(=O)CCc2ccccc2)cc1

| product | barrier (kJ/mol) | reaction energy (kJ/mol) | kind |
|---|---|---|---|
| N=C1C=CC(C(=O)CCc2ccccc2)=CC1 | 344 ± 5 | 121 ± 5 | [1,3] hydrogen shift |

CCCC(=O)C(N)=O

| product | barrier (kJ/mol) | reaction energy (kJ/mol) | kind |
|---|---|---|---|
| CCCC1(O)OC1=N | 208 ± 2 | 180 ± 2 |  |
| CCCC(=O)C(=N)O | 210 ± 2 | 48 ± 2 | [1,3] hydrogen shift |
| CCCC1(O)NC1=O | 236 ± 2 | 183 ± 2 |  |
| N=C(O)C1(O)CCC1 | 325 ± 2 | 117 ± 2 |  |
| N/C(O)=C1\CCCO1 | 388 ± 2 | 121 ± 2 |  |